Easiest reactions found, calculated (gas phase, electronic energies; reactants and products apart; closed-shell steps only; from a machine-learned potential)

reactant: CO/C=N/C#CO
product: COC=[N+]=C=C[O-]
reaction energy: 5 ± 1 kcal/mol
barrier: 58 ± 1 kcal/mol

reactant: CC(=O)Cc1c[nH]c(=O)nc1N
product: CC(=O)Cc1cnc(O)nc1N
reaction energy: -2 ± 1 kcal/mol
barrier: 36 ± 1 kcal/mol

reactant: CC(=O)Cc1c[nH]c(=O)nc1N
product: CC(=O)Cc1cnc(=O)[nH]c1N
reaction energy: 6 ± 1 kcal/mol
barrier: 72 ± 1 kcal/mol

reactant: CC(=O)Cc1c[nH]c(=O)nc1N
product: NC1=NC(=O)NCC12CC(=O)C2
reaction energy: 24 ± 1 kcal/mol
barrier: 80 ± 2 kcal/mol

reactant: CC(=O)Cc1c[nH]c(=O)nc1N
product: CC(=O)CC1C=[NH+]C([O-])=NC1=N
reaction energy: 38 ± 1 kcal/mol
barrier: 88 ± 1 kcal/mol

reactant: CC(=O)c1c[nH]c(=O)nc1N
product: CC(=O)c1cnc(O)nc1N
reaction energy: -1 ± 1 kcal/mol
barrier: 36 ± 1 kcal/mol

reactant: CC(=O)c1c[nH]c(=O)nc1N
product: CC(=O)c1c[nH]c(=O)[nH]c1=N
reaction energy: 5 ± 1 kcal/mol
barrier: 45 ± 1 kcal/mol

reactant: CC(=O)c1c[nH]c(=O)nc1N
product: CC(=O)C1C=[NH+]C([O-])=NC1=N
reaction energy: 49 ± 1 kcal/mol
barrier: 83 ± 1 kcal/mol

reactant: CC(=O)c1c[nH]c(=O)nc1N
product: C/C(O)=C1\C=NC(=O)N=C1N
reaction energy: 28 ± 1 kcal/mol
barrier: 111 ± 1 kcal/mol

reactant: C#C/C(C=C)=C(\C)CS
product: C=C=C(C=C)C(=C)CS
reaction energy: 5 ± 1 kcal/mol
barrier: 51 ± 1 kcal/mol

reactant: C#C/C(C=C)=C(\C)CS
product: C#C.C=C=C=C(C)CS
reaction energy: 51 ± 1 kcal/mol
barrier: 81 ± 1 kcal/mol

reactant: CCNC(=O)F.S[C@]12CC[C@H]1C2
product: CCN[C@](O)(F)S[C@]12CC[C@H]1C2
reaction energy: 8 ± 1 kcal/mol
barrier: 41 ± 1 kcal/mol

reactant: C/C(P)=C(\N)C(C)N
product: CC(=P)[C@H](N)[C@H](C)N
reaction energy: 7 ± 1 kcal/mol
barrier: 66 ± 1 kcal/mol

reactant: C/C(P)=C(\N)C(C)N
product: C/C=C(\N)C(C)NP
reaction energy: -1 ± 1 kcal/mol
barrier: 66 ± 1 kcal/mol

reactant: C/C(P)=C(\N)C(C)N
product: C=C(P)C(=N)C(C)N.[H][H]
reaction energy: 38 ± 1 kcal/mol
barrier: 70 ± 1 kcal/mol

reactant: C/C(P)=C(\N)C(C)N
product: C/C(P)=C(\[NH3+])[C-](C)N
reaction energy: 57 ± 1 kcal/mol
barrier: 82 ± 1 kcal/mol

reactant: CCC(C)(N)CC1(C)CC1
product: CC/C(C)=C/C1(C)CC1.N
reaction energy: 13 ± 1 kcal/mol
barrier: 73 ± 1 kcal/mol

reactant: CCC(C)(N)CC1(C)CC1
product: C.CCC(=N)CC1(C)CC1
reaction energy: 11 ± 1 kcal/mol
barrier: 86 ± 2 kcal/mol

reactant: CCC(C)(N)CC1(C)CC1
product: CC1(C)CC1.CCC(C)=N
reaction energy: 13 ± 1 kcal/mol
barrier: 97 ± 1 kcal/mol

reactant: CCC(C)(N)CC1(C)CC1
product: CC.CC(=N)CC1(C)CC1
reaction energy: 14 ± 1 kcal/mol
barrier: 97 ± 1 kcal/mol

reactant: CNN(C)C#CC(=O)NN
product: C=N.CN=C=CC(=O)NN
reaction energy: -20 ± 1 kcal/mol
barrier: 33 ± 1 kcal/mol

reactant: CNN(C)C#CC(=O)NN
product: CNN(C)C=C=C([O-])[NH+]=N
reaction energy: 31 ± 1 kcal/mol
barrier: 48 ± 1 kcal/mol

reactant: CNN(C)C#CC(=O)NN
product: CN[N+](C)=C=C/C([O-])=N/N
reaction energy: 21 ± 2 kcal/mol
barrier: 54 ± 1 kcal/mol